Calculated barriers (electronic energies, gas phase; relative to separate molecules; closed-shell steps only)

Reactions of BC(=C)/C=C/C.SN1CC1(S)Cl
- BC(=C)[C@@H](CC)S[C@]1(Cl)CN1S: Ea = 49.1 ± 2.2 kcal/mol  (addition)
- B/C(=C\CC)C[C@@H]1N(S)[C@]1(S)Cl: Ea = 73.4 ± 0.9 kcal/mol  (addition)

---

Reactions of C=C=CC1COCO1
- C=C1C=CCO1.C=O: Ea = 57.0 ± 0.4 kcal/mol  (loss of formaldehyde)
- C=C=C=CCOCO: Ea = 70.1 ± 0.3 kcal/mol
- C=C=CC(=C)OCO: Ea = 83.2 ± 0.3 kcal/mol

---

Reactions of CSC(F)(F)Cl
- C=[S+][C-](F)Cl.F: Ea = 72.0 ± 0.4 kcal/mol  (loss of hydrogen fluoride)
- Cl.FC1(F)CS1: Ea = 83.2 ± 0.4 kcal/mol  (loss of hydrogen chloride)
- CCl.FC(F)=S: Ea = 84.2 ± 0.4 kcal/mol  (loss of chloromethane)
- CF.FC(=S)Cl: Ea = 86.5 ± 0.4 kcal/mol  (loss of fluoromethane)

---

Reactions of C=C1PC=CC1(C)OC
- C=O.Cc1cc[pH]c1C: Ea = 43.6 ± 0.7 kcal/mol  (loss of formaldehyde)
- C=C1PCC=C1C.C=O: Ea = 44.3 ± 0.6 kcal/mol  (loss of formaldehyde)
- C=C1P=CC=C1C.CO: Ea = 47.1 ± 0.6 kcal/mol  (loss of methanol)
- CO[C@@]1(C)C=CP2C[C@H]21: Ea = 50.9 ± 2.1 kcal/mol
- C=c1cc[pH]c1=C.CO: Ea = 63.0 ± 0.6 kcal/mol  (loss of methanol)
- COC1(C)C=CP=C1C: Ea = 75.7 ± 2.1 kcal/mol  ([1,3] hydrogen shift)
- C=C1P=CCC1(C)OC: Ea = 90.6 ± 2.1 kcal/mol  ([1,3] hydrogen shift)
- CO[C@@]1(C)C2=[PH]=C[C@H]1C2: Ea = 92.0 ± 2.1 kcal/mol  (ring closure (ring of 4))

---

Reactions of OC12C=CCN1S2
- OC1=[N+]([S-])CC=C1: Ea = 11.3 ± 0.5 kcal/mol  (ring opening)
- O=C1C=CC[NH+]1[S-]: Ea = 45.8 ± 0.5 kcal/mol
- OC1=CCC=NS1: Ea = 53.4 ± 0.5 kcal/mol

---

Reactions of C=C(C=N)C(=S)CN
- N=CC1=C([S-])C[NH2+]C1: Ea = 24.4 ± 0.6 kcal/mol  (ring closure (ring of 5))
- C/C(C=N)=C(/[S-])C=[NH2+]: Ea = 43.2 ± 0.6 kcal/mol  ([1,4] hydrogen shift)
- C=C1C(=S)CNC1N: Ea = 46.5 ± 0.6 kcal/mol
- C=N.CC(=C=S)C=N: Ea = 59.1 ± 0.6 kcal/mol